Loss of carbon dioxide: 10 computed examples (electronic energies, gas phase; products apart; closed-shell steps only)

barrier, reaction energy in kcal/mol
- CC(Br)C(=C=O)C(=O)O → CC(Br)C=C=O.O=C=O: 55.8 ± 0.7, -0.6 ± 0.6
- CC(Br)C(=C=O)C(=O)O → CC(Br)C#CO.O=C=O: 57.6 ± 0.7, +31.4 ± 0.6
- CP(C)CC(N)(C#N)CC(=O)O → CP(C)CC(C)(N)C#N.O=C=O: 82.6 ± 0.8, -6.4 ± 0.8
- CC(C)(C)C(N)(C#N)CC(=O)O → CC(C)(C)C(C)(N)C#N.O=C=O: 80.9 ± 0.8, -5.9 ± 0.8
- CC(=O)CCC(N)(C#N)C(=O)O → CC(=O)CCC(N)C#N.O=C=O: 83.6 ± 0.8, -7.3 ± 0.8
- CC(=O)CCC(N)(C#N)C(=O)O → CC(=O)CCC(N)=C=N.O=C=O: 45.9 ± 0.8, +19.1 ± 0.8
- N#CC(N)CCC(=O)O → CCC(N)C#N.O=C=O: 80.9 ± 0.6, -5.4 ± 0.6
- CC(C(=O)O)C(=O)CC=O → C/C=C(/O)CC=O.O=C=O: 29.0 ± 0.4, +4.5 ± 0.4
- N#CC(N)([SiH3])CC(=O)O → CC(N)([SiH3])C#N.O=C=O: 82.0 ± 0.6, -5.6 ± 0.6
- N#CC(N)(CC(F)F)C(=O)O → N=C=C(N)CC(F)F.O=C=O: 45.5 ± 0.8, +15.2 ± 0.8